Calculated barriers (gas phase, no zero-point energy; relative to separate molecules; closed-shell steps only; from a machine-learned potential)

Start: C/C=C1\CN1.O=NC12CN1C2
→ CC(C1=NC1)N(O)C12CN1C2: barrier 27 ± 3 kJ/mol  (addition)

---

Start: CC/C(C)=[O+]\[B-](F)(F)F
→ C/C=C(/C)OB(F)F.F: barrier 167 ± 3 kJ/mol  (loss of hydrogen fluoride)
→ C/C=[O+]/[B-](F)(F)F.C=C: barrier 265 ± 3 kJ/mol  (loss of ethylene)
→ C=C(CC)[OH+][B-](F)(F)F: barrier 294 ± 3 kJ/mol  ([1,3] hydrogen shift)

---

Start: BOC(=C=CC)CC
→ CCC1=CC(C)BO1: barrier 199 ± 2 kJ/mol
→ B=[O+][C-](/C=C\C)CC: barrier 223 ± 2 kJ/mol  ([1,4] hydrogen shift)
→ BOC#CCC.C=C: barrier 268 ± 2 kJ/mol  (loss of ethylene)
→ B=O.CC=C=CCC: barrier 296 ± 2 kJ/mol
→ BO.CC=C=C=CC: barrier 296 ± 2 kJ/mol

---

Start: CC[C@H](C)[C@H](O)C(=O)OC
→ CCC(C)C=O.CO.[C-]#[O+]: barrier 248 ± 2 kJ/mol
→ CC/C(C)=C/C(=O)OC.O: barrier 322 ± 2 kJ/mol  (loss of water)
→ CO[C@@]1(O)CC[C@H](C)[C@@H]1O: barrier 356 ± 2 kJ/mol
→ CCC(C)C(O)=C=O.CO: barrier 356 ± 2 kJ/mol  (loss of methanol)
→ CCCC.COC(=O)C=O: barrier 406 ± 2 kJ/mol
→ C=O.CC[C@H](C)[C@H](O)[C]O: barrier 463 ± 2 kJ/mol  (loss of formaldehyde)

---

Start: CC1=C(O)SCS1
→ C=[S+]/C(C)=C(/O)[S-]: barrier 143 ± 2 kJ/mol  (ring opening)
→ CC(=C=O)SCS: barrier 243 ± 2 kJ/mol
→ C=C1SCSC1=O.[H][H]: barrier 247 ± 2 kJ/mol  (loss of hydrogen)
→ CC1S[CH-][S+]=C1O: barrier 276 ± 2 kJ/mol  (hydrogen shift)

---

Start: C/C=C/C(C(=O)C=O)=C(C)C
→ C=C(C)/C(=C\CC)C(=O)C=O: barrier 164 ± 2 kJ/mol  ([1,5] hydrogen shift)
→ CC=C=C1C(=O)COC1(C)C: barrier 360 ± 2 kJ/mol

---

Start: CCCSC(=N)C(C)C
→ C=CC.CC(C)C(N)=S: barrier 198 ± 3 kJ/mol  (loss of propene)
→ CCCSC(N)=C(C)C: barrier 290 ± 3 kJ/mol  ([1,3] hydrogen shift)
→ CC(C)=C=N.CCCS: barrier 319 ± 3 kJ/mol
→ C=CC.CC(C)C(=N)S: barrier 331 ± 3 kJ/mol  (loss of propene)
→ C=S.CC.CC(C)C#N: barrier 368 ± 3 kJ/mol
→ CC(C)SC(=N)C(C)C: barrier 377 ± 3 kJ/mol
→ CCC.CCCSC#N: barrier 426 ± 3 kJ/mol

---

Start: O=C[C@H]1N[C@@H]1CS
→ [O-]/C=C/[NH+]=C\CS: barrier 177 ± 2 kJ/mol  (ring opening)
→ O/C=C\N=C\CS: barrier 222 ± 2 kJ/mol
→ N=C(CS)CC=O: barrier 257 ± 9 kJ/mol
→ NC(C=O)/C=C\S: barrier 280 ± 2 kJ/mol
→ O/C=C1/NC1CS: barrier 314 ± 2 kJ/mol  ([1,3] hydrogen shift)